Calculated reaction path (gas phase, no zero-point energy; from a machine-learned potential, ±3 kJ/mol)

C#CC(C#N)(CC)CC → C=C.C=C=C(C#N)CC (loss of ethylene)

20
reactant, positions in Å
C -1.62 2.05 0.69
C -1.21 0.93 0.49
C -0.70 -0.42 0.20
C -1.76 -1.39 0.56
N -2.55 -2.19 0.83
C -0.46 -0.59 -1.32
C 0.62 0.31 -1.91
C 0.54 -0.75 1.07
C 1.54 0.38 1.28
H -2.00 3.02 0.89
H -0.21 -1.64 -1.49
H -1.41 -0.40 -1.82
H 0.46 1.35 -1.63
H 0.59 0.25 -3.00
H 1.61 0.01 -1.59
H 1.02 -1.62 0.62
H 0.17 -1.08 2.05
H 1.06 1.23 1.77
H 2.34 0.03 1.93
H 1.98 0.72 0.35

20
transition state, 221 kJ/mol above the reactant
C -0.52 1.92 1.02
C -1.09 0.96 0.43
C -0.95 -0.35 0.05
C -1.76 -1.31 0.76
N -2.37 -2.13 1.31
C -0.74 -0.70 -1.42
C 0.14 0.31 -2.15
C 0.94 -0.79 0.94
C 1.55 0.32 1.54
H -0.67 2.95 1.28
H -0.30 -1.70 -1.47
H -1.71 -0.77 -1.90
H -0.33 1.29 -2.15
H 0.29 -0.00 -3.18
H 1.11 0.40 -1.68
H 1.32 -1.13 -0.02
H 0.52 -1.56 1.57
H 0.59 1.34 1.39
H 1.60 0.35 2.62
H 2.37 0.80 1.03

20
product, 71 kJ/mol relative to the reactant
C -0.57 1.95 1.04
C -1.00 0.87 0.46
C -1.40 -0.24 -0.13
C -2.15 -1.19 0.63
N -2.76 -2.00 1.21
C -1.09 -0.60 -1.56
C -0.24 0.43 -2.27
C 1.72 -1.05 1.20
C 2.49 -0.14 1.80
H -1.15 2.86 1.04
H -0.59 -1.57 -1.56
H -2.04 -0.74 -2.09
H -0.73 1.41 -2.28
H -0.05 0.13 -3.30
H 0.72 0.56 -1.77
H 1.83 -1.26 0.15
H 0.97 -1.60 1.74
H 0.40 1.95 1.54
H 2.39 0.06 2.86
H 3.24 0.41 1.26

Changing bonds at start, saddle and product (Å; atoms numbered as listed): C3–C8 1.56, 2.14, 3.49; C9–H18 1.09, 1.41, 2.97; C1–H18 3.01, 1.31, 1.08


CC(O)CCCCCl → C=CCCCCCl.O (loss of water)

21
reactant, positions in Å
C -1.80 0.56 2.47
C -0.91 0.98 1.31
O 0.23 1.70 1.78
C -0.50 -0.21 0.46
C 0.38 0.16 -0.72
C 0.69 -1.04 -1.60
C 1.64 -0.73 -2.74
Cl 3.29 -0.40 -2.14
H -2.07 1.43 3.07
H -2.71 0.08 2.11
H -1.28 -0.15 3.11
H -1.44 1.69 0.69
H 0.75 1.10 2.32
H -1.41 -0.72 0.11
H 0.02 -0.94 1.10
H -0.12 0.93 -1.32
H 1.31 0.60 -0.36
H 1.11 -1.85 -1.01
H -0.24 -1.42 -2.05
H 1.73 -1.57 -3.43
H 1.33 0.15 -3.29

21
transition state, 291 kJ/mol above the reactant
C -1.78 0.55 2.52
C -1.18 0.83 1.27
O 0.44 1.40 2.12
C -0.75 -0.27 0.35
C 0.28 0.13 -0.70
C 0.56 -1.00 -1.67
C 1.61 -0.65 -2.71
Cl 3.22 -0.42 -1.97
H -2.48 1.28 2.92
H -1.96 -0.48 2.77
H -0.50 0.92 2.84
H -1.34 1.80 0.81
H 1.24 0.86 1.99
H -1.67 -0.61 -0.15
H -0.40 -1.12 0.94
H -0.08 1.01 -1.25
H 1.20 0.43 -0.21
H 0.88 -1.89 -1.14
H -0.36 -1.26 -2.21
H 1.73 -1.45 -3.44
H 1.37 0.27 -3.23

21
product, 50 kJ/mol relative to the reactant
C -1.67 0.52 2.45
C -1.60 0.68 1.13
O 1.41 1.90 2.33
C -1.21 -0.39 0.16
C -0.02 0.01 -0.70
C 0.38 -1.09 -1.67
C 1.52 -0.70 -2.60
Cl 3.04 -0.42 -1.70
H -1.94 1.34 3.10
H -1.45 -0.43 2.92
H 0.57 1.44 2.25
H -1.83 1.65 0.71
H 2.06 1.19 2.43
H -2.06 -0.61 -0.49
H -0.98 -1.31 0.71
H -0.26 0.92 -1.26
H 0.83 0.27 -0.06
H 0.66 -1.99 -1.12
H -0.47 -1.35 -2.30
H 1.73 -1.49 -3.31
H 1.30 0.22 -3.13

Changing bonds at start, saddle and product (Å; atoms numbered as listed): C1–H11 1.09, 1.38, 2.43; C2–O3 1.42, 1.92, 3.46; O3–H11 2.73, 1.28, 0.96